Easiest reactions found, calculated (electronic energies, gas phase; relative to separate molecules; machine-learned potential)

reactant: C=CC=[N+]=[N-].C=[N+](C)[O-]
product: CN1CCC(C=[N+]=[N-])O1
barrier: 11.2 ± 0.7 kcal/mol
reaction energy: -28.3 ± 0.6 kcal/mol

reactant: C=CC=[N+]=[N-].C=[N+](C)[O-]
product: CN1CC(C=[N+]=[N-])CO1
barrier: 17.0 ± 0.7 kcal/mol
reaction energy: -25.3 ± 0.6 kcal/mol

reactant: C=CC=[N+]=[N-].C=[N+](C)[O-]
product: CN([O-])CC/C=C/[N+]#N
barrier: 18.2 ± 2.1 kcal/mol
reaction energy: -1.7 ± 2.1 kcal/mol